Loss of ketene, calculated barrier and reaction energy (gas phase, electronic energies; products apart; closed-shell steps only; from a machine-learned potential, ±0.6 kcal/mol)

barrier, reaction energy in kcal/mol
C=COCC(C)=C=S | C=C(C)C=S.C=C=O | 52.8 | -1.1
C[C@@H](N)C[C@](C)([SiH3])CC=O | C=C=O.C[C@H]([SiH3])C[C@@H](C)N | 79.2 | +19.6
C=C(O)C(C)OCOC | C=C=O.CCOCOC | 93.0 | +17.0
CCCCC(C)C(C)=O | C=C=O.CCCCCC | 94.0 | +28.9
C=COC(=O)C(Cl)CC | C=C=O.CCC(Cl)[C]O | 105.5 | +71.4